Easiest reactions found, calculated (gas phase, electronic energies; products apart; machine-learned potential, ±3 kJ/mol)

Reactions of CC#CNSCC
- CC=C=N.CC=S: ΔE = 0 kJ/mol, Ea = 140 kJ/mol
- CCS12=NC1C=2C: ΔE = 74 kJ/mol, Ea = 287 kJ/mol
Reactions of CCC(N)(CC)C(C)=C=O
- CC#CO.CCC(=N)CC: ΔE = 185 kJ/mol, Ea = 185 kJ/mol
- CC=C=O.CCC(=N)CC: ΔE = 64 kJ/mol, Ea = 246 kJ/mol
- C/C=C(\N)CC.CC=C=O: ΔE = 78 kJ/mol, Ea = 246 kJ/mol
- CCC1(CC)NC(O)=C1C: ΔE = 42 kJ/mol, Ea = 257 kJ/mol
- CCC1(CC)NC(=O)C1C: ΔE = -76 kJ/mol, Ea = 258 kJ/mol
- CC[C@]1(N)CCC(=O)[C@@H]1C: ΔE = -99 kJ/mol, Ea = 260 kJ/mol
- CC[C@]1(N)CCC(=O)[C@H]1C: ΔE = -104 kJ/mol, Ea = 264 kJ/mol
Reactions of CN[SiH2]C(O)N=C(C)C
- CC(C)=N.CN[SiH2]C=O: ΔE = 66 kJ/mol, Ea = 171 kJ/mol
- CN[Si@H]1[C@@H](O)N1C(C)C: ΔE = 5 kJ/mol, Ea = 204 kJ/mol
- CN[SiH](CO)N=C(C)C: ΔE = -91 kJ/mol, Ea = 237 kJ/mol
- C=C(C)/N=C\[SiH2]NC.O: ΔE = 64 kJ/mol, Ea = 248 kJ/mol
- C=C(C)/N=C\O.CN[SiH3]: ΔE = 78 kJ/mol, Ea = 261 kJ/mol
- C.CC1=NC(O)[SiH2]N1C: ΔE = -8 kJ/mol, Ea = 349 kJ/mol